Easiest reactions found, calculated (gas phase, electronic energies; closed-shell steps only; ±2 kJ/mol)

Start: CC1=NCCC1=C=N
  CC1=NCCC12C=N2   Ea = 263 kJ/mol; energy change 77 kJ/mol
  C=C1NCCC1=C=N   Ea = 300 kJ/mol; energy change 42 kJ/mol
  CC1=C(C=N)CC=N1   Ea = 303 kJ/mol; energy change -42 kJ/mol
  CC1=C(C#N)CCN1   Ea = 340 kJ/mol; energy change -92 kJ/mol
  C=C=NCCC=C=N   Ea = 402 kJ/mol; energy change 143 kJ/mol
  C/C=N\C(C)=C=C=N   Ea = 405 kJ/mol; energy change 136 kJ/mol